Lowest calculated barriers found (gas phase, electronic energies; ±0.5 kcal/mol)

reaction, reaction energy, barrier (kcal/mol)
N[C@@H]1C=N[C@H]1C=S -> N/C=C/N=C/C=S | -18 | 16
N[C@@H]1C=N[C@H]1C=S -> N/C=C\N=C/C=S | -16 | 27
N[C@@H]1C=N[C@H]1C=S -> NC1=CN2SCC12 | 12 | 54